Calculated reaction energies (gas phase, no zero-point energy; reactants and products apart; closed-shell steps only)

N[C@@H]1OC2=C[C@H]1O2

| product | reaction energy (kJ/mol) |
|---|---|
| NC1C=CC(=O)O1 | -570 ± 9 |


CCC(C)(Cl)CC#COC

| product | reaction energy (kJ/mol) |
|---|---|
| CC/C(C)=C/C#COC.Cl | +71 ± 3 |
| C=C(CC)CC#COC.Cl | +94 ± 3 |
| CO[C][C@@H]1CC[C@](C)(Cl)C1 | +23 ± 3 |
| C=C(Cl)CC.C=C=COC | +87 ± 3 |
| C/C=C(\C)Cl.C=C=COC | +82 ± 3 |


CSCCC=O.NC(O)CC=S

| product | reaction energy (kJ/mol) |
|---|---|
| CSC/C=C/O[C@@H](S)C[C@@H](N)O | -31 ± 4 |
| CSCC[C@@H](O)N[C@@H](O)CC=S | -65 ± 4 |
| CSC/C=C\OSCCC(N)O | +2 ± 4 |
| CSCCCOS/C=C/C(N)O | +16 ± 4 |


CC(=C=S)C(C)(C)CO

| product | reaction energy (kJ/mol) |
|---|---|
| CC1=C(S)OCC1(C)C | -61 ± 3 |
| CC1(C)[C@@H](O)[C@@]1(C)C=S | +18 ± 3 |
| C=O.CC(C)=C(C)C=S | +62 ± 3 |
| C[C@@]1(CO)C[C@@]1(C)C=S | +19 ± 3 |
| C=C(C)CO.CC#CS | +158 ± 3 |
| C=O.CC(=C=S)C(C)C | +85 ± 3 |


CN=C=NSC.N[C@@H]1C[C@H](S)O1

| product | reaction energy (kJ/mol) |
|---|---|
| CS/N=C1\C[C@H](S)O[C@H](N)N1C | -183 ± 4 |
| C/N=C(/NSC)[C@H]1[C@H](S)O[C@@H]1N | -93 ± 4 |


NN(CF)C1CC1

| product | reaction energy (kJ/mol) |
|---|---|
| C=CCN(N)CF | -20 ± 2 |
| C=NN.FC1CC1 | +85 ± 2 |